Easiest reactions found, calculated (gas phase, electronic energies; relative to separate molecules; products apart, ions in contact; closed-shell steps only)

CC1(CCF)CCOCC1

| product | barrier (kcal/mol) | reaction energy (kcal/mol) |
|---|---|---|
| C=CC1(C)CCOCC1.F | 61.8 ± 0.7 | +11.7 ± 0.7 |
| C=CC(C)(CCO)CCF | 81.5 ± 0.7 | +14.2 ± 0.7 |
| C[C@]12CCO[C@H](CC1)C2.F | 89.7 ± 0.7 | -6.2 ± 0.7 |
| CCC(C)(CC=O)CCF | 91.8 ± 2.1 | +1.5 ± 0.7 |
| C[C@]1(CCO)CC[C@H](F)C1 | 104.7 ± 0.7 | -6.8 ± 0.7 |
| C.FCCC1=CCOCC1 | 117.8 ± 0.7 | +18.3 ± 0.7 |


CO/C(S)=C(/C=N/N)C(C)S

| product | barrier (kcal/mol) | reaction energy (kcal/mol) |
|---|---|---|
| COC(=S)/C(=C\NN)C(C)S | 1.9 ± 0.8 | -12.2 ± 0.8 |
| CC(S)C(=C=S)/C=N/N.CO | 40.6 ± 0.8 | +19.1 ± 0.8 |
| CO/C(S)=C(/C#N)C(C)S.N | 60.5 ± 0.8 | -18.4 ± 0.8 |
| CO/C(S)=C1/CN(N)SC1C | 83.0 ± 0.8 | +8.6 ± 0.8 |


CC[C@H](C(C)=O)[C@@H](C)[SiH3]

| product | barrier (kcal/mol) | reaction energy (kcal/mol) |
|---|---|---|
| C=C[SiH3].CC/C=C(/C)O | 59.8 ± 0.6 | +33.3 ± 0.6 |
| C/C(O)=C\C(C)[SiH3].C=C | 63.2 ± 0.6 | +36.1 ± 0.6 |
| C/C(O)=C/C(C)[SiH3].C=C | 64.5 ± 0.6 | +35.4 ± 0.6 |


CO[C@]1(O)C[C@@H]1Cl

| product | barrier (kcal/mol) | reaction energy (kcal/mol) |
|---|---|---|
| C=CC(O)(Cl)OC | 33.1 ± 0.5 | -13.4 ± 0.5 |
| COC(=O)CCCl | 47.2 ± 0.5 | -40.1 ± 0.5 |
| CO.O=C1CC1Cl | 51.9 ± 0.5 | +26.4 ± 0.5 |
| COC1=CC1Cl.O | 79.2 ± 0.5 | +34.2 ± 0.5 |
| COC1(O)C=C1.Cl | 79.2 ± 0.5 | +37.0 ± 0.5 |
| COC1=C(Cl)C1.O | 80.7 ± 0.5 | +41.9 ± 0.5 |


S=C1CCCP1

| product | barrier (kcal/mol) | reaction energy (kcal/mol) |
|---|---|---|
| C1CC2SP2C1 | 40.7 ± 2.1 | -20.8 ± 0.4 |
| SC1=PCCC1 | 41.6 ± 0.4 | -2.4 ± 0.4 |
| SC1=CCCP1 | 59.3 ± 0.4 | +1.0 ± 0.4 |
| CCCP=C=S | 69.3 ± 0.4 | +13.4 ± 0.4 |
| C=CCC(=P)S | 69.3 ± 2.0 | +22.6 ± 0.4 |
| C=CCC(P)=S | 72.0 ± 2.0 | +23.0 ± 0.4 |
| C=PC(=S)CC | 87.5 ± 0.4 | +19.1 ± 0.4 |


CNC(N)C(C)(C)OC

| product | barrier (kcal/mol) | reaction energy (kcal/mol) |
|---|---|---|
| CN.COC(C)(C)C=N | 54.8 ± 0.6 | +16.9 ± 0.6 |
| C/N=C/C(C)(C)OC.N | 62.7 ± 0.6 | +10.0 ± 0.6 |
| C=C(C)C(N)NC.CO | 65.6 ± 0.6 | +18.8 ± 0.6 |
| C/N=C/N.COC(C)C | 96.8 ± 0.6 | +9.9 ± 0.6 |
| CNC=N.COC(C)C | 101.2 ± 0.6 | +9.6 ± 0.6 |


C/C=C(\O)N([SiH3])CCl

| product | barrier (kcal/mol) | reaction energy (kcal/mol) |
|---|---|---|
| CC=C=O.[SiH3]NCCl | 44.2 ± 0.6 | +17.7 ± 0.6 |


CCC(F)(C#CCO)CO

| product | barrier (kcal/mol) | reaction energy (kcal/mol) |
|---|---|---|
| C/C=C(/C#CCO)CO.F | 55.5 ± 0.7 | +13.7 ± 0.7 |
| CC/C(C#CCO)=C/O.F | 61.8 ± 0.7 | +4.6 ± 0.7 |
| CCC1(F)C=C(CO)OC1 | 74.4 ± 0.7 | -29.5 ± 0.7 |
| CCC1(F)CO/C1=C/CO | 77.6 ± 0.7 | -7.9 ± 0.7 |
| CCC(F)(/C=C1\CO1)CO | 82.8 ± 0.7 | +5.6 ± 0.7 |
| C#CC(F)(CC)CO.C=O | 86.3 ± 0.7 | +20.4 ± 0.7 |
| C=O.CCC(F)C#CCO | 98.8 ± 0.7 | +22.9 ± 0.7 |
| CCCC(O)(F)C#CCO | 110.0 ± 0.7 | -5.8 ± 0.7 |


CBN1CC1.Cc1n[nH]n(C#CBr)os1

| product | barrier (kcal/mol) | reaction energy (kcal/mol) |
|---|---|---|
| C/C(=C(/Br)BN1CC1)n1[nH]nc(C)so1 | 29.8 ± 1.1 | -60.2 ± 1.1 |


CC1(C)N=N1.NCC=C=CO

| product | barrier (kcal/mol) | reaction energy (kcal/mol) |
|---|---|---|
| CC1(C)NN1/C(C=O)=C\CN | 20.4 ± 0.8 | -39.2 ± 0.8 |


CC(=O)N(C#[NH+])CF

| product | barrier (kcal/mol) | reaction energy (kcal/mol) |
|---|---|---|
| CC1=[N+](CF)C(=N)O1 | 12.1 ± 0.6 | +8.3 ± 0.6 |
| C=[N+](C#N)C(C)=O.F | 52.2 ± 0.6 | +14.8 ± 0.6 |
| C=C(O)N(C#[NH+])CF | 76.4 ± 0.6 | +15.2 ± 0.6 |


O=C1SSOC=C2CN12.O=C=C1CC=N1

| product | barrier (kcal/mol) | reaction energy (kcal/mol) |
|---|---|---|
| O=C1C2=N[C@H](C2)[C@@]23CN2C(=O)SSO[C@@H]13 | 20.3 ± 1.1 | -17.2 ± 1.1 |
| O=C1O[C@]2(SSOC=C3CN32)[C@@H]2CC1=N2 | 25.8 ± 1.1 | +4.8 ± 1.1 |
| O=C[C@]1([C@H]2C3=COSSC(=O)N32)CC=N1 | 44.3 ± 1.1 | -38.7 ± 1.1 |
| O=C(C1=NCC1)C1=C2CN2C(=O)SSO1 | 49.0 ± 1.1 | -45.2 ± 1.1 |
| O=CC1=N[C@H]([C@H]2C3=COSSC(=O)N32)C1 | 56.5 ± 1.1 | -37.0 ± 1.1 |